[4+2] cycloaddition, calculated reaction energy and barrier (gas phase, no zero-point energy; relative to separate molecules; closed-shell steps only; machine-learned potential)

(reaction energy, barrier; kJ/mol)
- C=CC(=C)C.O=C1C=C(Cl)C(=O)N1 → CC1=CC[C@@H]2C(=O)NC(=O)[C@]2(Cl)C1: -200 ± 4, 72 ± 4
- C=COC.O=C1C=C(F)C(=O)N1 → CO[C@@H]1COC2=C[C@]1(F)C(=O)N2: 214 ± 4, 301 ± 4
- C=CC=C.O=C1C=C(F)C(=O)N1 → O=C1NC(=O)[C@@]2(F)CC=CC[C@@H]12: -196 ± 4, 73 ± 4
- Nc1ccccc1.O=C1C=CC(=O)N1 → NC1=C[C@@H]2C=C[C@H]1[C@H]1C(=O)NC(=O)[C@@H]21: -24 ± 4, 103 ± 4
- C=COC.CC#CC1=CC(=O)NC1=O → CC#C[C@@]12C=C(NC1=O)O[C@H](OC)C2: 210 ± 4, 279 ± 4
- C=CO.O=C1C=CC(=O)N1 → O=C1NC2=C[C@@H]1[C@@H](O)CO2: 221 ± 3, 291 ± 3
- C#N.O=C1C=C(CO)C(=O)N1 → O=C1NC2=C(CO)C1N=CO2: 281 ± 3, 319 ± 3
- C=CO.NCC1=CC(=O)NC1=O → NC[C@@]12C=C(NC1=O)OC[C@@H]2O: 209 ± 4, 295 ± 4
- C#N.O=C1C=C(C(=O)O)C(=O)N1 → O=C1NC(=O)C2C=NOC(O)=C12: 106 ± 4, 187 ± 4
- CS(=O)C1=CC(=O)NC1=O.O=CO → C[S+]1OC(O)OC2C(=O)NC([O-])=C21: 66 ± 4, 133 ± 4
- O=C1C=C(Oc2ccccc2)C(=O)N1.c1ccncc1 → O=C1NC(=O)[C@@]2(Oc3ccccc3)[C@H]3C=C[C@H](N=C3)[C@@H]12: -24 ± 6, 130 ± 6
- C=P.Nc1ccc(C2=CC(=O)NC2=O)cc1 → Nc1ccc(C23C=C(NC2=O)OPC3)cc1: 107 ± 5, 171 ± 5
- C#N.O=C1C=C(OC(F)(F)F)C(=O)N1 → O=C1NC2=CC1(OC(F)(F)F)N=CO2: 269 ± 4, 302 ± 4
- C=C/C=C/OC.N=C=NCO → COC1C=CCN(CO)C1=N: -151 ± 3, 142 ± 3
- C1=CCC=C1.CC(=O)CN=C=N → CC(=O)CN1C(=N)[C@@H]2C=C[C@H]1C2: -80 ± 4, 130 ± 4